Loss of hydrogen sulfide: 12 computed examples (gas phase, no zero-point energy; products apart; closed-shell steps only)

(barrier, reaction energy; kJ/mol)
CC1(S)CCCC1=O → CC1=CCCC1=O.S: 264 ± 3, +62 ± 2
C=C/C(=C/NC)N(S)NC → C=CC(/C=N/C)=N\NC.S: 50 ± 3, -25 ± 3
CO[C@@]1(Br)N=C[C@@]1(N)S → COC1(Br)N=CC1=N.S: 224 ± 3, +79 ± 3
O=C(S)C1CCCCC1 → O=C=C1CCCCC1.S: 265 ± 3, +132 ± 3
C=C(F)NC(O)S → C=C(F)/N=C\O.S: 165 ± 2, +28 ± 2
CC1(S)CCCC1=O → C=C1CCCC1=O.S: 275 ± 9, +95 ± 2
CO[C@@H](Cl)[C@](C)(S)OC → CO/C(C)=C(/Cl)OC.S: 247 ± 3, +101 ± 3
O[C@@]12CCC[C@@](S)(CC1)N2 → OC12CCCC(=N1)CC2.S: 303 ± 3, +245 ± 3
CC1=N[C@@H]2O[C@H](C1)N[C@H]2S → CC1=N[C@H]2C=N[C@@H](C1)O2.S: 205 ± 3, +75 ± 3
C=N[C@@H]1COC[C@]1(O)S → C=NC1COCC1=O.S: 201 ± 3, +41 ± 3
C=C(CS)/C(O)=C/CS → C=CC(=O)C(=C)CS.S: 131 ± 3, +49 ± 3
C/C=C(\C=O)NC(O)S → C/C=C(C=O)/N=C\O.S: 168 ± 3, +35 ± 3